Calculated relative energies of isomers, kcal/mol (gas phase, electronic energies; best shapes found; from a machine-learned potential, ±0.6 kcal/mol)

| isomer | energy |
|---|---|
| COC1=CP(OC)OC1 | 0 |
| C=C=COP(OC)OC | 16 |
| C#CCOP(OC)OC | 18 |

---

| isomer | energy |
|---|---|
| C[C@@H]1CN(C)C(=O)[C@H]1Cl | 0 |
| CC1CN(C)C(O)=C1Cl | 25 |
| CC1C[NH+](C)C([O-])=C1Cl | 39 |

---

| isomer | energy |
|---|---|
| C/C(N)=C\C(F)=S | 0 |
| C=C(N)/C=C(/F)S | 18 |
| NC1=CC(F)(S)C1 | 20 |
| CC(F)(S)C=C=N | 22 |
| NC1(S)C=C(F)C1 | 28 |
| [NH2+]=C1CC(F)([S-])C1 | 56 |

---

| isomer | energy |
|---|---|
| CC(C)(C=O)CCN[SiH3] | 0 |
| CC[C@@]1(C)[SiH2]NO[C@H]1C | 30 |
| C[C@@H]1ONCC[C@@]1(C)[SiH3] | 44 |

---

| isomer | energy |
|---|---|
| N#CC(N)(Cl)C(=O)CN | 0 |
| N=C(Cl)/C=N/C(=O)CN | 2 |
| NCC(=O)N=C=C(N)Cl | 23 |
| N=C(Cl)[C]NC(=O)CN | 33 |
| N=C(Cl)[C]/N=C(\O)CN | 46 |

---

| isomer | energy |
|---|---|
| CC(C)=C=C(Cl)C(F)=S | 0 |
| CC(C)(Cl)C#CC(F)=S | 3 |
| CC(C#CC(F)=S)CCl | 3 |
| CC(C)=C=C=C(F)SCl | 20 |
| CC1(C)SC(F)=C=C1Cl | 22 |
| CC1(Cl)CC1=C=C(F)S | 30 |
| C[C@@]1(Cl)C[C@@H]1C1=C(F)S1 | 39 |

---

| isomer | energy |
|---|---|
| C=N[C@@H]1NNC[C@@H]1C | 0 |
| C/N=C/C(C)CN=N | 6 |
| C=N/C=N/NCCC | 7 |
| C=CCNN/C=N\C | 18 |

---

| isomer | energy |
|---|---|
| C=C(O)C(=O)CSC | 0 |
| COC1(S)CCC1=O | 17 |
| CO/C(C=S)=C(/C)O | 17 |
| C=C(O)C1(OC)CS1 | 20 |
| C=C(O)/C(=C\S)OC | 23 |
| C=C(O)C(C=S)OC | 27 |

---

| isomer | energy |
|---|---|
| C=C[Si](C)(C)C | 0 |
| C=C(C)[SiH](C)C | 9 |
| C/C=C\[SiH](C)C | 9 |
| CC1C[Si]1(C)C | 19 |
| C=[Si](C)CCC | 30 |

---

| isomer | energy |
|---|---|
| C=C1[C@@H](S)CC(C)(C)[C@H]1C | 0 |
| C=C(C=S)C(C)C(C)(C)C | 13 |
| C=C(C)CC(S)/C(C)=C\C | 17 |
| C=CC(C)C(C)(C)CC=S | 21 |